Calculated reactions, lowest barriers found (gas phase, no zero-point energy; reactants and products apart; closed-shell steps only; from a machine-learned potential)

Reactions of CCC1=N[C@@H](O)C[C@H]1F

| product | reaction energy (kcal/mol) | barrier (kcal/mol) |
|---|---|---|
| CCC(=N)C(F)CC=O | 10.0 ± 0.6 | 49.3 ± 0.6 |
| CCC1=NC(O)C=C1.F | 13.2 ± 0.6 | 62.2 ± 0.6 |
| C/C=C1\N=CCC1F.O | 15.2 ± 0.6 | 77.2 ± 0.6 |
| CC/C(=N/C=O)C(C)F | 5.1 ± 0.6 | 83.9 ± 0.7 |
| C=C(F)C(CC)/N=C/O | 13.0 ± 0.6 | 86.0 ± 0.7 |

* * *

Reactions of CC(=N)Br.CO

| product | reaction energy (kcal/mol) | barrier (kcal/mol) |
|---|---|---|
| Br.COC(C)=N | -7.5 ± 0.5 | 23.6 ± 0.5 |
| COC(C)(N)Br | -16.4 ± 0.4 | 43.8 ± 0.4 |

* * *

Reactions of CC=N.c1ccoc1

| product | reaction energy (kcal/mol) | barrier (kcal/mol) |
|---|---|---|
| C[C@@H]1N[C@@H]2C=C[C@H]1O2 | -1.8 ± 0.6 | 26.0 ± 0.6 |
| C[C@@H]1N[C@H]2C=C[C@@H]1O2 | -2.4 ± 0.6 | 29.2 ± 0.6 |
| C=CNC1CC=CO1 | -2.8 ± 0.6 | 49.5 ± 0.6 |
| CC(=N)C1C=CCO1 | -7.5 ± 0.6 | 53.8 ± 0.6 |

* * *

Reactions of CC(=N)C1CO1.O=[O+][O-]

| product | reaction energy (kcal/mol) | barrier (kcal/mol) |
|---|---|---|
| C[C@@]1([C@@H]2CO2)NOOO1 | -25.0 ± 0.7 | 12.2 ± 0.7 |

* * *

Reactions of CC(=N)C#N

| product | reaction energy (kcal/mol) | barrier (kcal/mol) |
|---|---|---|
| C=C(N)C#N | 2.0 ± 0.4 | 69.2 ± 0.4 |
| N#CC1CN1 | 19.1 ± 0.3 | 85.0 ± 2.0 |
| C.N#CC#N | 14.4 ± 0.3 | 107.8 ± 0.4 |

* * *

Reactions of COCC(=N)CN

| product | reaction energy (kcal/mol) | barrier (kcal/mol) |
|---|---|---|
| C=C(N)CN.C=O | 10.7 ± 0.5 | 58.7 ± 0.5 |
| COCC1(N)CN1 | 14.2 ± 0.5 | 62.9 ± 0.5 |
| COC/C(N)=C\N | 3.4 ± 0.5 | 66.2 ± 0.5 |
| CO/C=C(/N)CN | 4.1 ± 0.5 | 87.5 ± 0.5 |
| NCC1(N)COC1 | 6.2 ± 0.5 | 96.5 ± 0.5 |
| COC(=N)CCN | -14.2 ± 0.5 | 108.2 ± 0.5 |

* * *

Reactions of C=CC(=N)N.COCSCN

| product | reaction energy (kcal/mol) | barrier (kcal/mol) |
|---|---|---|
| C=CC(N)(N)NCSCOC | -5.4 ± 0.8 | 47.0 ± 0.8 |
| COCSC(N)CC=C(N)N | -16.2 ± 0.8 | 50.4 ± 0.8 |
| COCSC(N)CCC(=N)N | -24.4 ± 0.8 | 81.1 ± 0.8 |

* * *

Reactions of CC1CCCC(C)(C)N1O

| product | reaction energy (kcal/mol) | barrier (kcal/mol) |
|---|---|---|
| CC1=NC(C)(C)CCC1.O | -26.9 ± 0.7 | 62.0 ± 0.7 |
| C.CC1=[N+]([O-])C(C)CCC1 | 13.4 ± 0.7 | 63.5 ± 0.7 |
| CC(O)N1CCCC1(C)C | -20.8 ± 0.7 | 85.5 ± 0.7 |
| C=CN(O)C(C)(C)CCC | 22.9 ± 0.7 | 101.5 ± 2.1 |
| CC(C)CCCC(C)N=O | 22.0 ± 0.7 | 106.0 ± 0.7 |